Calculated reaction path (electronic energies, gas phase; ±3 kJ/mol)

C1=C2NC2CNC1 → [C-]1=CCNCC=[NH+]1 (ring opening)

15
reactant, positions in Å
C 0.818 -0.026 -1.282
C -0.425 0.394 -1.106
N -1.796 0.045 -1.223
C -1.180 0.510 0.103
C -0.591 -0.463 1.096
N 0.839 -0.135 1.237
C 1.627 -0.174 -0.006
H 1.193 -0.448 -2.204
H -2.359 0.810 -1.585
H -1.499 1.483 0.455
H -1.044 -0.421 2.085
H -0.694 -1.477 0.708
H 0.909 0.787 1.645
H 2.109 -1.154 -0.077
H 2.429 0.559 0.085

15
transition state, 124 kJ/mol above the reactant
C 0.886 0.124 -1.308
C -0.399 0.257 -1.590
N -1.677 0.085 -1.055
C -1.389 0.447 0.250
C -0.595 -0.444 1.133
N 0.824 -0.060 1.227
C 1.552 -0.294 0.005
H 1.565 0.241 -2.145
H -2.416 0.566 -1.537
H -1.505 1.488 0.546
H -1.011 -0.413 2.141
H -0.648 -1.472 0.773
H 0.876 0.923 1.469
H 1.761 -1.367 -0.059
H 2.511 0.214 0.081

15
product, 82 kJ/mol relative to the reactant
C 1.032 0.432 -1.373
C -0.196 0.891 -1.672
N -1.275 0.309 -0.974
C -1.455 0.020 0.293
C -0.417 -0.064 1.374
N 0.991 0.000 1.032
C 1.302 -0.583 -0.292
H 1.887 0.923 -1.820
H -2.109 0.236 -1.539
H -2.482 -0.157 0.594
H -0.621 0.707 2.124
H -0.629 -1.013 1.881
H 1.271 0.970 1.004
H 0.690 -1.481 -0.405
H 2.344 -0.900 -0.295

Bond lengths, start to saddle to product (Å; atoms in order): C2–C4 1.43, 2.10, 2.49


CC(Cl)C(C)(C)N(C)N → C=NC(C)(C)C(C)Cl.N (loss of ammonia)

24
reactant, positions in Å
C -0.922 -1.256 2.008
C -0.132 -1.232 0.713
Cl 1.393 -2.150 0.965
C 0.154 0.170 0.137
C -1.183 0.913 0.001
C 1.074 0.952 1.069
N 0.840 0.001 -1.170
C 0.021 -0.574 -2.226
N 1.393 1.200 -1.701
H -0.408 -0.724 2.805
H -1.059 -2.286 2.328
H -1.905 -0.812 1.863
H -0.677 -1.810 -0.028
H -1.545 1.245 0.972
H -1.058 1.802 -0.618
H -1.951 0.291 -0.458
H 0.711 0.899 2.092
H 1.104 2.003 0.790
H 2.084 0.546 1.042
H -0.381 -1.536 -1.922
H 0.661 -0.728 -3.088
H -0.809 0.076 -2.529
H 2.233 1.417 -1.186
H 0.751 1.985 -1.598

24
transition state, 275 kJ/mol above the reactant
C -0.615 -1.510 2.276
C 0.081 -1.473 0.929
Cl 1.692 -2.246 1.108
C 0.209 -0.064 0.303
C -1.204 0.515 0.145
C 1.051 0.877 1.160
N 0.932 -0.213 -0.955
C 0.153 -0.418 -2.123
N 0.568 2.486 -2.958
H -0.071 -0.916 3.009
H -0.658 -2.534 2.636
H -1.633 -1.130 2.195
H -0.451 -2.104 0.216
H -1.584 0.844 1.110
H -1.179 1.382 -0.515
H -1.911 -0.204 -0.267
H 0.615 1.022 2.147
H 1.105 1.847 0.667
H 2.060 0.489 1.261
H -0.811 -0.917 -1.982
H 0.744 -0.941 -2.872
H -0.066 0.584 -2.570
H 1.370 2.111 -2.439
H -0.007 2.903 -2.218

24
product, -63 kJ/mol relative to the reactant
C -0.970 -1.292 2.350
C -0.300 -1.229 0.991
Cl 1.414 -1.736 1.187
C -0.403 0.143 0.289
C -1.893 0.445 0.092
C 0.258 1.254 1.096
N 0.371 0.040 -0.957
C -0.213 -0.161 -2.062
N 3.017 0.711 -2.726
H -0.536 -0.548 3.015
H -0.814 -2.270 2.796
H -2.039 -1.113 2.260
H -0.732 -1.967 0.316
H -2.324 0.826 1.016
H -2.030 1.202 -0.682
H -2.455 -0.445 -0.200
H -0.190 1.340 2.085
H 0.131 2.208 0.583
H 1.322 1.053 1.197
H -1.295 -0.244 -2.176
H 0.402 -0.235 -2.954
H 2.444 0.795 -1.891
H 3.719 0.022 -2.511
H 3.504 1.592 -2.852

Changing bonds at start, saddle and product (Å; atoms numbered as listed): N7–N9 1.42, 3.38, 3.25; C8–H22 1.10, 1.12, 2.83; N9–H22 2.61, 2.04, 1.01


C=C(S)/C(C)=N\C(Cl)=C\C → C=C1SC(Cl)(CC)N=C1C

20
reactant, positions in Å
C 1.911 -0.701 1.132
C 1.415 0.110 0.194
S 1.635 1.856 0.324
C 0.808 -0.418 -1.068
C 1.723 -1.196 -1.961
N -0.403 -0.235 -1.434
C -1.292 0.447 -0.591
Cl -1.934 1.869 -1.359
C -1.705 0.038 0.609
C -2.737 0.686 1.466
H 2.356 -0.313 2.036
H 1.873 -1.775 1.005
H 0.557 2.215 -0.384
H 2.078 -2.089 -1.446
H 1.199 -1.479 -2.868
H 2.599 -0.595 -2.203
H -1.238 -0.870 0.974
H -2.300 1.004 2.412
H -3.171 1.555 0.980
H -3.538 -0.017 1.699

20
transition state, 120 kJ/mol above the reactant
C 2.745 -0.565 0.571
C 1.648 0.117 0.140
S 1.316 1.707 0.763
C 0.834 -0.553 -0.889
C 1.353 -1.762 -1.622
N -0.331 -0.135 -1.294
C -1.245 0.594 -0.714
Cl -2.087 1.683 -1.732
C -1.501 0.597 0.693
C -2.757 1.228 1.244
H 3.317 -0.175 1.401
H 3.088 -1.474 0.099
H -0.500 1.229 0.964
H 1.492 -2.598 -0.940
H 0.631 -2.045 -2.381
H 2.309 -1.551 -2.097
H -1.255 -0.371 1.127
H -2.693 1.269 2.329
H -2.883 2.243 0.875
H -3.645 0.656 0.977

20
product, -116 kJ/mol relative to the reactant
C 3.129 -0.380 -0.218
C 1.858 0.029 -0.131
S 1.264 1.410 0.753
C 0.709 -0.641 -0.776
C 0.889 -1.893 -1.566
N -0.447 -0.112 -0.634
C -0.445 1.088 0.157
Cl -0.954 2.443 -0.923
C -1.408 0.982 1.332
C -2.859 0.760 0.935
H 3.938 0.149 0.263
H 3.372 -1.268 -0.783
H -1.307 1.886 1.935
H 1.321 -2.675 -0.943
H -0.073 -2.223 -1.945
H 1.566 -1.719 -2.400
H -1.045 0.149 1.937
H -3.468 0.633 1.828
H -3.245 1.609 0.376
H -2.959 -0.130 0.318

Bond lengths, start to saddle to product (Å; atoms in order): S3–H13 1.34, 1.89, 2.87; S3–C7 3.37, 3.16, 1.84; C9–H13 3.29, 1.21, 1.09